Computed reactions, easiest found (electronic energies, gas phase; products apart; closed-shell steps only; from a machine-learned potential, ±3 kJ/mol)

Reactant: CNOC(F)C(F)=C=O
Product: C=N.O=C=C(F)C(O)F
Reaction energy: -72 kJ/mol
Barrier: 240 kJ/mol